Computed reactions, easiest found (gas phase, no zero-point energy; relative to separate molecules; products apart, ions in contact; closed-shell steps only; machine-learned potential)

Reactant: N[C@@H](O)[C@@](N)(Br)[C@@H]1CC=N1
Product: N[C@@H](O)C(=[NH2+])[C@@H]1CC=N1.[Br-]
Reaction energy: 11.7 ± 0.7 kcal/mol
Barrier: 24.6 ± 0.7 kcal/mol

Reactant: N[C@@H](O)[C@@](N)(Br)[C@@H]1CC=N1
Product: C=C/N=C/[C@](N)(Br)[C@@H](N)O
Reaction energy: -9.8 ± 0.7 kcal/mol
Barrier: 35.6 ± 0.7 kcal/mol

Reactant: N[C@@H](O)[C@@](N)(Br)[C@@H]1CC=N1
Product: N[C@H]1O[C@H]2C[C@H](N2)[C@]1(N)Br
Reaction energy: -6.1 ± 0.7 kcal/mol
Barrier: 53.7 ± 0.7 kcal/mol

Reactant: N[C@@H](O)[C@@](N)(Br)[C@@H]1CC=N1
Product: N=C[C@@](N)(Br)[C@@H]1CC=N1.O
Reaction energy: 14.6 ± 0.7 kcal/mol
Barrier: 55.9 ± 0.7 kcal/mol

Reactant: N[C@@H](O)[C@@](N)(Br)[C@@H]1CC=N1
Product: C1=NCC1.N=C(Br)C(N)O
Reaction energy: 24.5 ± 0.7 kcal/mol
Barrier: 59.2 ± 0.7 kcal/mol

Reactant: NC(O)N=C=C=O
Product: N.O=C=C=NC=O
Reaction energy: 10.7 ± 0.5 kcal/mol
Barrier: 41.4 ± 0.5 kcal/mol

Reactant: COC(O)OCO
Product: C=O.COC=O.O
Reaction energy: 13.9 ± 0.3 kcal/mol
Barrier: 34.0 ± 0.3 kcal/mol

Reactant: COC(O)OCO
Product: CO.O=COCO
Reaction energy: 2.0 ± 0.3 kcal/mol
Barrier: 43.0 ± 0.3 kcal/mol

Reactant: COC(O)OCO
Product: COC=O.OCO
Reaction energy: -0.1 ± 0.3 kcal/mol
Barrier: 45.1 ± 0.3 kcal/mol

Reactant: COC(O)OCO
Product: C=O.COC(O)O
Reaction energy: 15.7 ± 0.3 kcal/mol
Barrier: 50.1 ± 0.3 kcal/mol

Reactant: COC(O)OCO
Product: COCO.O=CO
Reaction energy: 0.5 ± 0.3 kcal/mol
Barrier: 69.2 ± 0.3 kcal/mol

Reactant: N=C1C=CCSC1
Product: NC1=CC=CSC1
Reaction energy: -1.2 ± 0.5 kcal/mol
Barrier: 65.3 ± 0.5 kcal/mol

Reactant: N=C1C=CCSC1
Product: NC1=C=CCSC1
Reaction energy: 35.6 ± 0.5 kcal/mol
Barrier: 69.4 ± 0.5 kcal/mol

Reactant: N=C1C=CCSC1
Product: CSC/C=C\C#N
Reaction energy: 4.9 ± 0.5 kcal/mol
Barrier: 101.1 ± 0.5 kcal/mol

Reactant: N=C1C=CCSC1
Product: C=CCSCC#N
Reaction energy: 6.5 ± 0.5 kcal/mol
Barrier: 105.6 ± 0.5 kcal/mol

Reactant: C=C/C(OC)=C(/C)C1=CO1
Product: COC1=CCC(C=O)=C1C
Reaction energy: -92.5 ± 0.4 kcal/mol
Barrier: 6.9 ± 0.4 kcal/mol

Reactant: C=C/C(OC)=C(/C)C1=CO1
Product: C=C[C-]([O+]=C)C(C)C1=CO1
Reaction energy: 48.4 ± 0.4 kcal/mol
Barrier: 63.3 ± 0.4 kcal/mol

Reactant: N#CC1(C[SiH3])CC=CO1
Product: N#C[C@@]12CC[C@@H](O1)[SiH2]C2
Reaction energy: -15.0 ± 0.6 kcal/mol
Barrier: 59.8 ± 0.6 kcal/mol

Reactant: N#CC1(C[SiH3])CC=CO1
Product: N#C[C@@]12C[SiH2][C@@H](CO1)C2
Reaction energy: -16.0 ± 0.6 kcal/mol
Barrier: 60.9 ± 0.6 kcal/mol

Reactant: N#CC1(C[SiH3])CC=CO1
Product: O=CC1CC(C[SiH3])=C=N1
Reaction energy: 66.4 ± 2.1 kcal/mol
Barrier: 78.0 ± 0.6 kcal/mol

Reactant: ClC1CC=NS1.[BH2-]1C[N+]12C=C2
Product: ClC1C=CN(C2C[N+]23[BH2-]C3)S1
Reaction energy: -52.7 ± 0.8 kcal/mol
Barrier: 31.9 ± 0.8 kcal/mol

Reactant: C/C(CN)=C(\C)N=S
Product: CC(=N/S)/C(C)=C/N
Reaction energy: -17.9 ± 2.1 kcal/mol
Barrier: 14.1 ± 2.1 kcal/mol

Reactant: C/C(CN)=C(\C)N=S
Product: CC1=NSC1(C)CN
Reaction energy: -17.8 ± 2.1 kcal/mol
Barrier: 19.6 ± 2.1 kcal/mol

Reactant: C/C(CN)=C(\C)N=S
Product: C=C(C)/C(C)=N\SN
Reaction energy: -14.1 ± 2.1 kcal/mol
Barrier: 22.1 ± 2.1 kcal/mol

Reactant: C/C(CN)=C(\C)N=S
Product: CC1=[N+]([S-])[C@@H](N)[C@H]1C
Reaction energy: -14.1 ± 2.1 kcal/mol
Barrier: 42.1 ± 2.1 kcal/mol